Computed barriers and reaction energies (electronic energies, gas phase; products apart; closed-shell steps only)

reactant: C1=C(c2ccco2)[C@@H]([C@H:1]2[CH2:2][O:3]2)CC1
product: C1=C(c2ccco2)C([CH2:1][CH:2]=[O:3])CC1
bonds: broken C1-O3, C2-H4; formed C1-H4
barrier: 60.0 ± 2.1 kcal/mol
reaction energy: -20.2 ± 0.5 kcal/mol

reactant: C1=C(c2ccco2)[C@@H]([C@H:1]2[CH2:2][O:3]2)CC1
product: C1=C(c2ccco2)C([C:1]([CH3:2])=[O:3])CC1
bonds: broken C1-H4, C2-O3; formed C2-H4
barrier: 64.1 ± 2.1 kcal/mol
reaction energy: -28.4 ± 0.5 kcal/mol

---

reactant: FC1=[CH:1]CC[CH:2]1[O:3]c1cccc[cH:4]1
product: FC1=[CH:2]CC[C@H:1]1[C@@H:4]1C=CC=CC1=[O:3]
bonds: broken C2-O3; formed C1-C4
barrier: 40.9 ± 0.9 kcal/mol
reaction energy: 8.3 ± 0.9 kcal/mol

reactant: FC1=C[CH2:2]C[CH:1]1[O:3]c1ccccc1
product: FC1=[CH:1]C[CH:2]=C1.c1ccc([OH:3])cc1
bonds: broken C1-O3, C2-H4; formed O3-H4
barrier: 63.9 ± 2.2 kcal/mol
reaction energy: 11.1 ± 0.9 kcal/mol

---

reactant: CC(=O)[NH:3][CH:1]1C([Si](C)(C)C)=CC[CH2:2]1
product: CC(=O)[NH2:3].C[Si](C)(C)C1=CC[CH:2]=[CH:1]1
bonds: broken C1-N3, C2-H4; formed N3-H4
barrier: 75.5 ± 0.9 kcal/mol
reaction energy: 17.5 ± 0.9 kcal/mol

reactant: C[Si](C)(C)C1=CCCC1[NH:1][C:2](=O)[CH3:3]
product: C[Si](C)(C)C1=CCCC1[N:1]=[C:2]=O.[CH4:3]
bonds: broken N1-H4, C2-C3; formed C3-H4
barrier: 87.0 ± 0.9 kcal/mol
reaction energy: 16.7 ± 0.9 kcal/mol

reactant: CC(=O)N[CH:1]1C([Si](C)(C)C)=C[CH2:3][CH2:2]1
product: CC(=O)N/[C:1](=C(/C=[CH2:3])[Si](C)(C)C)[CH3:2]
bonds: broken C1-H4, C2-C3; formed C2-H4
barrier: 90.2 ± 0.9 kcal/mol
reaction energy: 18.8 ± 0.9 kcal/mol